Computed reactions, easiest found (gas phase, electronic energies; relative to separate molecules; machine-learned potential, ±3 kJ/mol)

From O=CC(=O)O.c1cc[nH]c1
  O=CC(=O)OC1CC=CN1   activation energy 122 kJ/mol   energy change +29 kJ/mol
  O=C[C@@]1(O)O[C@H]2C=C[C@@H]1N2   activation energy 131 kJ/mol   energy change +89 kJ/mol
  O=CC(=O)OC1C=CNC1   activation energy 136 kJ/mol   energy change +40 kJ/mol
  O=C(O)[C@@H](O)[C@H]1C=CN=C1   activation energy 152 kJ/mol   energy change -15 kJ/mol
  O=C(O)C(=O)C1C=CCN1   activation energy 198 kJ/mol   energy change +5 kJ/mol

---

From O=CC=O.c1cc[nH]c1
  O=C[C@@H]1O[C@H]2C=C[C@@H]1N2   activation energy 79 kJ/mol   energy change +33 kJ/mol
  O=C[C@@H](O)[C@H]1C=CN=C1   activation energy 143 kJ/mol   energy change -17 kJ/mol
  O=CC(O)n1cccc1   activation energy 185 kJ/mol   energy change -73 kJ/mol
  O=CC(=O)C1C=CCN1   activation energy 189 kJ/mol   energy change -9 kJ/mol
  O=C=COC1CC=CN1   activation energy 214 kJ/mol   energy change +79 kJ/mol
  O=C=COC1C=CNC1   activation energy 214 kJ/mol   energy change +95 kJ/mol